Computed reactions, easiest found (gas phase, no zero-point energy; reactants and products apart; closed-shell steps only)

Reactions of C=C1PC1C=S.SN1C=NCO1
→ C=C1P[C@@H]1[C@H](S)[C@H]1N=CON1S: Ea = 1.28 ± 0.04 eV; ΔE = -1.19 ± 0.04 eV
→ C[C@@]1([C@@H]2N=CON2S)P[C@H]1C=S: Ea = 1.39 ± 0.04 eV; ΔE = -1.77 ± 0.04 eV
→ S=C[C@@H]1P[C@@H]1C[C@@H]1N=CON1S: Ea = 1.42 ± 0.04 eV; ΔE = -1.74 ± 0.04 eV
Reactions of CCC1=COCNC1(C)O
→ CC/C(=C/OCN)C(C)=O: Ea = 1.84 ± 0.03 eV; ΔE = 0.24 ± 0.03 eV
→ C=N.CC/C(C=O)=C(\C)O: Ea = 1.88 ± 0.03 eV; ΔE = 1.08 ± 0.03 eV
→ CCC1=COCN=C1C.O: Ea = 2.15 ± 0.03 eV; ΔE = 0.38 ± 0.03 eV
→ C=NC(C)(O)/C(=C\O)CC: Ea = 2.23 ± 0.03 eV; ΔE = 0.52 ± 0.03 eV
→ C=N[C@@](C)(O)[C@H](C=O)CC: Ea = 2.59 ± 0.03 eV; ΔE = 0.28 ± 0.03 eV
→ C=N.CCC(C=O)C(C)=O: Ea = 2.86 ± 0.03 eV; ΔE = 0.85 ± 0.03 eV
→ C.CCC1=COCNC1=O: Ea = 4.00 ± 0.03 eV; ΔE = -0.16 ± 0.03 eV
→ C.CCC1=COCN=C1O: Ea = 4.00 ± 0.03 eV; ΔE = 0.24 ± 0.03 eV
Reactions of CC(=S)CCC(C)C
→ C=C(S)CCC(C)C: Ea = 2.58 ± 0.02 eV; ΔE = 0.20 ± 0.02 eV
→ C/C(S)=C/CC(C)C: Ea = 2.69 ± 0.02 eV; ΔE = 0.05 ± 0.02 eV
→ CCC(C)CC(C)=S: Ea = 4.07 ± 0.02 eV; ΔE = 0.01 ± 0.02 eV
Reactions of N[C@@H]1C[C@H]1OCF
→ N=CCCOCF: Ea = 2.29 ± 0.02 eV; ΔE = -0.55 ± 0.02 eV
→ NC/C=C/OCF: Ea = 2.88 ± 0.02 eV; ΔE = -0.37 ± 0.02 eV
→ NCC/C=[O+]/[CH-]F: Ea = 3.54 ± 0.09 eV; ΔE = 1.91 ± 0.09 eV
→ C=O.N[C@@H]1C[C@H]1F: Ea = 3.69 ± 0.03 eV; ΔE = 0.73 ± 0.02 eV
→ NC1C=C1.OCF: Ea = 3.75 ± 0.02 eV; ΔE = 1.77 ± 0.02 eV
→ NC1=CC1.OCF: Ea = 3.90 ± 0.02 eV; ΔE = 1.56 ± 0.02 eV
Reactions of C=CON(C)CC(=N)O
→ C/N=C/C(=N)O.CC=O: Ea = 1.26 ± 0.03 eV; ΔE = -1.23 ± 0.03 eV
→ C=NCC(=N)O.CC=O: Ea = 1.34 ± 0.03 eV; ΔE = -1.12 ± 0.03 eV
→ C/N=C\C(=N)O.CC=O: Ea = 1.63 ± 0.03 eV; ΔE = -0.98 ± 0.03 eV
Reactions of [SiH3][SiH2]OCc1ccccc1
→ C1=CC2C=C(C1)CO[SiH2][SiH2]2: Ea = 2.28 ± 0.03 eV; ΔE = 0.90 ± 0.03 eV
→ [SiH3][Si@@H]1OCC2=C[C@@H]1C=CC2: Ea = 3.00 ± 0.03 eV; ΔE = 1.99 ± 0.03 eV
→ [SiH3][Si@@H]1OCC2=C[C@H]1C=CC2: Ea = 3.04 ± 0.03 eV; ΔE = 2.06 ± 0.03 eV
Reactions of CC(O)C1=C[SiH2]CSC1
→ C=C(C[SiH2]C=S)C(C)O: Ea = 2.87 ± 0.03 eV; ΔE = 0.98 ± 0.03 eV
→ C[C@@H]1O[C@]12C[SiH2]CSC2: Ea = 2.92 ± 0.03 eV; ΔE = 0.41 ± 0.03 eV
→ C[C@@H](O)C1=C[Si@@H](C)SC1: Ea = 2.96 ± 0.03 eV; ΔE = -1.19 ± 0.03 eV
→ C=CC1=C[SiH2]CSC1.O: Ea = 3.02 ± 0.03 eV; ΔE = 0.53 ± 0.03 eV
→ C1=C[SiH2]CSC1.CC=O: Ea = 3.86 ± 0.03 eV; ΔE = 0.73 ± 0.03 eV
Reactions of NCC(Br)OCCC=O
→ Br.N/C=C/OCCC=O: Ea = 1.80 ± 0.03 eV; ΔE = 1.06 ± 0.03 eV
→ Br.N/C=C\OCCC=O: Ea = 1.86 ± 0.03 eV; ΔE = 0.90 ± 0.03 eV
→ C=CC=O.NCC(O)Br: Ea = 2.60 ± 0.03 eV; ΔE = 0.51 ± 0.03 eV
→ CCOC(Br)CNC=O: Ea = 3.26 ± 0.03 eV; ΔE = -0.70 ± 0.03 eV
→ C=COC(Br)CN.C=O: Ea = 3.34 ± 0.03 eV; ΔE = 1.35 ± 0.03 eV
→ C=N.O=CCCOCBr: Ea = 4.68 ± 0.03 eV; ΔE = 1.16 ± 0.03 eV
Reactions of CC(=N)C1CN1C
→ C=NC/C=C(/C)N: Ea = 1.53 ± 0.02 eV; ΔE = -0.46 ± 0.02 eV
→ C=NCCC(C)=N: Ea = 2.76 ± 0.09 eV; ΔE = -0.52 ± 0.02 eV
Reactions of COC(=N)C#CON1CC1
→ C1=NC1.COC(=N)C=C=O: Ea = 0.65 ± 0.03 eV; ΔE = -1.88 ± 0.03 eV
→ C=NCC(=C=O)C(=N)OC: Ea = 1.23 ± 0.03 eV; ΔE = -3.65 ± 0.03 eV
Reactions of C/N=C(\C)C1=COO1.C=C(C)CN=O
→ C/N=C(\C)C1(C/C(C)=C\N=O)COO1: Ea = 1.41 ± 0.05 eV; ΔE = -1.40 ± 0.04 eV
Reactions of CC/C(O)=C(\C)B(S)C(=N)O
→ CC/C(O)=C(\C)B(S)C(N)=O: Ea = 1.70 ± 0.03 eV; ΔE = -0.59 ± 0.03 eV
→ C/C=C([OH2+])/C(C)=[B-](/S)C(=N)O: Ea = 3.71 ± 0.03 eV; ΔE = 2.84 ± 0.03 eV